Computed reactions, easiest found (gas phase, electronic energies; reactants and products apart; closed-shell steps only; ±0.7 kcal/mol)

product, barrier, reaction energy (kcal/mol)

CCCC(=O)OC(C)=O.FB(F)F
CC(=O)OB(F)F.CCCC(=O)F	14	5
CC(=O)F.CCCC(=O)OB(F)F	16	6
C=CCF.CP(C)C
CP(C)CCCCF	88	-23  (addition)
CC(CF)CP(C)C	89	-25  (addition)